Calculated reactions, lowest barriers found (gas phase, electronic energies; reactants and products apart; closed-shell steps only; from a machine-learned potential)

Reactions of O=C1CCPC1=S
  O=C1CCP=C1S   Ea = 167 ± 2 kJ/mol; energy change -58 ± 2 kJ/mol  ([1,3] hydrogen shift)
  O=C(C=S)CC=P   Ea = 271 ± 2 kJ/mol; energy change +94 ± 2 kJ/mol
  OC1=CCPC1=S   Ea = 297 ± 2 kJ/mol; energy change -27 ± 2 kJ/mol  ([1,3] hydrogen shift)
  CC/P=C1/SC1=O   Ea = 340 ± 2 kJ/mol; energy change +75 ± 2 kJ/mol

---

Reactions of C[C@@H](OCCl)[C@@H](N)F
  CC(C=N)OCCl.F   Ea = 182 ± 2 kJ/mol; energy change +70 ± 2 kJ/mol  (loss of hydrogen fluoride)
  C/C(=C\N)OCCl.F   Ea = 211 ± 2 kJ/mol; energy change +93 ± 2 kJ/mol  (loss of hydrogen fluoride)
  C=CC(N)F.OCCl   Ea = 302 ± 2 kJ/mol; energy change +82 ± 2 kJ/mol
  C/C(=C/N)OCCl.F   Ea = 319 ± 2 kJ/mol; energy change +83 ± 2 kJ/mol  (loss of hydrogen fluoride)

---

Reactions of CNC.COCOC
  CN(C)C.COCO   Ea = 283 ± 2 kJ/mol; energy change -27 ± 2 kJ/mol
  CNCCOC.CO   Ea = 394 ± 2 kJ/mol; energy change -3 ± 2 kJ/mol

---

Reactions of CC1CC[SiH2]C(C)(C)N1
  CC1CC[SiH-]C(C)(C)[NH2+]1   Ea = 245 ± 3 kJ/mol; energy change +185 ± 3 kJ/mol  (hydrogen shift)
  C=C(C)[SiH2]CCC(C)N   Ea = 284 ± 3 kJ/mol; energy change +52 ± 3 kJ/mol
  C=CCC[SiH2]C(C)(C)N   Ea = 306 ± 3 kJ/mol; energy change +70 ± 3 kJ/mol
  CC(C)NC1CC[SiH2]C1   Ea = 391 ± 3 kJ/mol; energy change +7 ± 3 kJ/mol

---

Reactions of C=CCC(C=C)C=O
  C=CCC/C=C\C=O   Ea = 139 ± 2 kJ/mol; energy change -9 ± 1 kJ/mol  ([3,3] sigmatropic shift)
  C=CCC/C=C/C=O   Ea = 165 ± 2 kJ/mol; energy change -20 ± 1 kJ/mol  ([3,3] sigmatropic shift)
  O=CC1=CCCCC1   Ea = 242 ± 1 kJ/mol; energy change -124 ± 1 kJ/mol
  C=CC1=COCCC1   Ea = 256 ± 2 kJ/mol; energy change -51 ± 1 kJ/mol
  C=CC1=COC(C)C1   Ea = 264 ± 2 kJ/mol; energy change -49 ± 1 kJ/mol
  C=CCC1=CCOC1   Ea = 271 ± 8 kJ/mol; energy change +1 ± 1 kJ/mol
  C=C=CC=O.C=CC   Ea = 271 ± 2 kJ/mol; energy change +125 ± 1 kJ/mol  (loss of propene)
  C=CC.C=CC=C=O   Ea = 288 ± 1 kJ/mol; energy change +77 ± 1 kJ/mol  (loss of propene)

---

Reactions of O=C(O)COCOCc1ccco1
  C=C1CC=CO1.O=COCC(=O)O   Ea = 219 ± 2 kJ/mol; energy change +18 ± 2 kJ/mol
  C=C(O)O.O=COCc1ccco1   Ea = 295 ± 2 kJ/mol; energy change +45 ± 2 kJ/mol
  COCOCc1ccco1.O=C=O   Ea = 332 ± 2 kJ/mol; energy change -25 ± 2 kJ/mol  (loss of carbon dioxide)
  O.O=C=COCOCc1ccco1   Ea = 353 ± 2 kJ/mol; energy change +200 ± 2 kJ/mol  (loss of water)
  C=C=CC(=O)COCOCC(=O)O   Ea = 382 ± 2 kJ/mol; energy change +109 ± 2 kJ/mol
  O=CC=C=CCOCOCC(=O)O   Ea = 400 ± 2 kJ/mol; energy change +128 ± 2 kJ/mol

---

Reactions of COCC(C=O)/C=C/C(=O)O
  C=C(C=O)/C=C/C(=O)O.CO   Ea = 202 ± 2 kJ/mol; energy change +37 ± 2 kJ/mol  (loss of methanol)
  C=CC(C=O)COC.O=C=O   Ea = 302 ± 2 kJ/mol; energy change -12 ± 2 kJ/mol  (loss of carbon dioxide)
  COC/C(C=O)=C\CC(=O)O   Ea = 340 ± 2 kJ/mol; energy change -16 ± 2 kJ/mol  ([1,3] hydrogen shift)
  COCC(C=O)C=C=C=O.O   Ea = 347 ± 2 kJ/mol; energy change +215 ± 2 kJ/mol  (loss of water)
  COC[C@@H]1C(=O)[C@@H]1C=C(O)O   Ea = 366 ± 2 kJ/mol; energy change +163 ± 2 kJ/mol

---

Reactions of C=CCCOCOC[SiH3]
  C=CCCOCO[SiH2]C   Ea = 270 ± 3 kJ/mol; energy change -196 ± 3 kJ/mol
  C=CCCOC.O=C[SiH3]   Ea = 322 ± 3 kJ/mol; energy change +77 ± 3 kJ/mol
  C=CCC.O=COC[SiH3]   Ea = 398 ± 9 kJ/mol; energy change -46 ± 3 kJ/mol

---

Reactions of CC(=O)NCOCOCN(C)C
  C/C(O)=N\COCOCN(C)C   Ea = 200 ± 4 kJ/mol; energy change +61 ± 4 kJ/mol  ([1,3] hydrogen shift)
  CN(C)COC=O.CNC(C)=O   Ea = 316 ± 4 kJ/mol; energy change -42 ± 4 kJ/mol
  C.CN(C)COCOCN=C=O   Ea = 387 ± 4 kJ/mol; energy change +71 ± 4 kJ/mol  (loss of methane)

---

Reactions of CN(C)C(N)F
  CN(C)C=N.F   Ea = 105 ± 2 kJ/mol; energy change +32 ± 2 kJ/mol  (loss of hydrogen fluoride)
  C/N=C/N.CF   Ea = 364 ± 2 kJ/mol; energy change +68 ± 2 kJ/mol  (loss of fluoromethane)

---

Reactions of CC(=O)O.COCOCC(=O)O
  COCOCC(=O)OC(C)(O)O   Ea = 57 ± 2 kJ/mol; energy change +3 ± 2 kJ/mol  (addition)
  COCOCC(=O)OC(C)=O.O   Ea = 191 ± 2 kJ/mol; energy change +48 ± 2 kJ/mol
  COCO/C=C(\O)OC(C)(O)O   Ea = 200 ± 2 kJ/mol; energy change +112 ± 2 kJ/mol  (addition)
  CC(O)(O)COCOCC(=O)O   Ea = 351 ± 2 kJ/mol; energy change -10 ± 2 kJ/mol  (addition)

---

Reactions of C#CC(C)(N)OCO
  C=C=C(C)N.O=CO   Ea = 168 ± 2 kJ/mol; energy change -40 ± 2 kJ/mol  (loss of formic acid)
  C#CC(C)(N)O.C=O   Ea = 206 ± 2 kJ/mol; energy change +70 ± 2 kJ/mol  (loss of formaldehyde)
  CC1(OCO)[C-]=C[NH2+]1   Ea = 228 ± 2 kJ/mol; energy change +197 ± 2 kJ/mol  (ring closure (ring of 4))
  C=C1OCOC1(C)N   Ea = 258 ± 2 kJ/mol; energy change -115 ± 3 kJ/mol